Isomers by computed energy, kcal/mol (electronic energies, gas phase; best shapes found; ±0.6 kcal/mol)

CCCCC(C)(C)Br < CCCC(C)(Br)CC < CCCC(C)(C)CBr
0.0, 0.6, 2.0